Loss of carbon monoxide, calculated (gas phase, no zero-point energy; products apart; closed-shell steps only; from a machine-learned potential)

(reaction energy; kJ/mol)
CP[C@@]12SC(=O)[C@]1(C)C2=O | CPC(=S)C(C)=C=O.[C-]#[O+] | -49 ± 3
CNOC(=O)SC(=O)Br | CNOC(=O)SBr.[C-]#[O+] | +30 ± 3
NSC1(O)CNOC1=O | NSC(=O)CNO.[C-]#[O+] | +46 ± 3
CSCC(F)C(=O)Cl | CSCC(F)Cl.[C-]#[O+] | +30 ± 2
C[C@H](C(=O)Cl)[C@@H](N)[C@@H](C)Cl | C[C@H](Cl)[C@@H](N)[C@@H](C)Cl.[C-]#[O+] | +40 ± 3
C=CC(C=O)(CC)CC | C=CC(CC)CC.[C-]#[O+] | +5 ± 2
COCC(CN)C(=O)OC | COCC(CN)OC.[C-]#[O+] | +106 ± 3
C[Si](C)(C)C(CN)CC(=O)O | C[Si](C)(C)C(CN)CO.[C-]#[O+] | +117 ± 3
CC(=O)OC(CN)C[Si](C)(C)C | COC(CN)C[Si](C)(C)C.[C-]#[O+] | +125 ± 4
CC(CN)CC(=O)O | CC(CN)CO.[C-]#[O+] | +115 ± 2
CC(=O)CC(CN)CC(=O)O | CC(=O)CC(CN)CO.[C-]#[O+] | +110 ± 3
C=C(C)C(CN)COC(C)=O | C=C(C)C(CN)COC.[C-]#[O+] | +127 ± 3